Lowest calculated barriers found (gas phase, electronic energies; products apart; from a machine-learned potential, ±0.02 eV)

reaction, barrier, reaction energy (eV)
C=C(Cl)CC(Br)OC -> Br.C=C(Cl)/C=C/OC | 1.64 | 0.78
C=C(Cl)CC(Br)OC -> C=C(Cl)CC=O.CBr | 3.02 | 0.39
C=C(Cl)CC(Br)OC -> C=C=CC(Br)OC.Cl | 3.11 | 1.37
C=C(Cl)CC(Br)OC -> C=C(Cl)/C=C/Br.CO | 3.30 | 0.88